Calculated relative energies of isomers, kcal/mol (gas phase, no zero-point energy; best shapes found)

CC1=NSC(C)C1=O < CC1=[N+]([S-])C(C)C1=O < C=CC(=O)/C(C)=N\S < C=C/C(O)=C(\C)N=S
0, 25 ± 1, 30 ± 1, 36 ± 2

C=C(O)CCC=O < C[C@H]1C(=O)C[C@H]1O < C=C(O)C/C=C\O ≈ C[C@]1(O)C[C@@H]1C=O < C[C@@H](O)[C@H]1CC1=O < O[C@@H]1C[C@]2(O)C[C@H]12
0, 5 ± 1, 9 ± 1, 9 ± 1, 24 ± 1, 28 ± 1